Computed reactions, easiest found (electronic energies, gas phase; relative to separate molecules; ±3 kJ/mol)

reaction, reaction energy, barrier (kJ/mol)
C#CSSNC.SCBr>>CNSS[C]CSCBr,7,122